Isomers, calculated energies in kJ/mol (electronic energies, gas phase; best shapes found; machine-learned potential, ±1.2 kJ/mol)

CCC#CC(C)=O  0
CC/C=C1/CC1=O  86
OC1=C(C2CC2)C1  170
C=CC1=C(OC)C1  172

CC(=O)NC(C)C  0
CC(=N)OC(C)C  61
C=C(N)OC(C)C  115